Computed activation energies (gas phase, no zero-point energy; ±0.03 eV)

OC/C=C\C=N\C1CCC1

| product | barrier (eV) |
|---|---|
| C(=C/C1CO1)/NC1CCC1 | 1.43 |
| OCC=C=CNC1CCC1 | 3.10 |
| C(/CC1CO1)=N\C1CCC1 | 3.17 |